Lowest calculated barriers found (electronic energies, gas phase; reactants and products apart; closed-shell steps only; machine-learned potential)

Start: CC(Br)C(F)=S.ClC1C=NO1

| product | reaction energy (kcal/mol) | barrier (kcal/mol) |
|---|---|---|
| C/C(Br)=C(/F)S[C@H]1NO[C@H]1Cl | -8.5 ± 0.8 | 25.2 ± 0.8 |
| C/C(Br)=C(/F)SN1CC(Cl)O1 | -3.5 ± 0.8 | 33.2 ± 0.8 |
| C[C@H](Br)[C@H](F)SN1C=C(Cl)O1 | +0.8 ± 0.8 | 39.1 ± 0.8 |

Start: N[C@H]1C[C@@H](O)O1

| product | reaction energy (kcal/mol) | barrier (kcal/mol) |
|---|---|---|
| C=CN.O=CO | -2.7 ± 0.4 | 34.7 ± 0.4 |
| NC(O)CC=O | -11.0 ± 0.4 | 41.4 ± 0.4 |
| C=CO.NC=O | -0.2 ± 0.4 | 50.8 ± 0.4 |

Start: N#CS[C@H]1NC[C@@H]1N

| product | reaction energy (kcal/mol) | barrier (kcal/mol) |
|---|---|---|
| N=CC(N)CN=C=S | -16.2 ± 0.6 | 62.3 ± 0.6 |
| N=C1S[C@@H]2[C@@H](N)CN12 | +6.7 ± 0.6 | 75.1 ± 0.6 |
| N=C1N[C@H]2CN[C@@H]2S1 | +14.6 ± 0.6 | 83.5 ± 0.6 |

Start: CCN(C)C(=C=S)P(C)NC

| product | reaction energy (kcal/mol) | barrier (kcal/mol) |
|---|---|---|
| C=NCC.CNP(C)C#CS | +27.5 ± 0.8 | 49.8 ± 0.8 |
| C/N=P/C.CCN(C)C=C=S | +36.5 ± 0.8 | 65.8 ± 0.9 |